Calculated reaction energies (electronic energies, gas phase)

Start: C=C1CON1S
* C=C(C[O-])N=[SH+], ΔE = 13.0 ± 2.1 kcal/mol
* SCC1=NOC1, ΔE = -19.0 ± 0.4 kcal/mol
* C=C(CO)N=S, ΔE = -32.6 ± 2.0 kcal/mol